Computed activation energies (gas phase, electronic energies; relative to separate molecules; ±3 kJ/mol)

reactant: Br[O:1][N:2]1N=[CH:3]1.CC1=C[C:4]1=[S:5]
product: CC1=C[C:4]1([O:1]Br)[S:5][CH:3]1N=[N:2]1
bonds: broken O1–N2; formed O1–C4, C3–S5
barrier: 13 kJ/mol